[1,4] hydrogen shift, calculated (electronic energies, gas phase; closed-shell steps only)

(reaction energy, barrier; kJ/mol)
FC#CSNCCS → F/C=[C-]/[S+]=N/CCS: 27 ± 2, 233 ± 3
C/C=C/C1=CNC1C → CC/C=C1/C=[NH+][C-]1C: 160 ± 2, 365 ± 9
C=CC(/C=C\[CH2+])CO → C=C[C+](/C=C\C)CO: -50 ± 1, 136 ± 1
C/N=C(/O)C#CO → C=N/C(O)=C/[C]O: 70 ± 2, 204 ± 2
C=NC1=COCCC1=C → C#[N+][C-]1COCCC1=C: 133 ± 3, 258 ± 3
C[C+](CO)c1ccccc1 → C=C(C[OH2+])c1ccccc1: 46 ± 2, 126 ± 2
CC1=C(NO)CCON1C → CC1/C(=[NH+]/[O-])CCON1C: -8 ± 3, 291 ± 3
C=C(S)N=C=C(C)S → C=C([S-])/N=C/C(C)=[SH+]: 79 ± 9, 133 ± 2
COCC(C)(N=S)C(C)=O → C=C([O-])C(C)(COC)[NH+]=S: 101 ± 9, 175 ± 9
C=C=NCC1=CCC1=O → CC#[N+][CH-]C1=CCC1=O: 54 ± 3, 260 ± 3
C=C1C(=S)NCC1C → CC1=C([S-])[NH+]=CC1C: 104 ± 2, 343 ± 2
CN(C)C(=O)/C=C/CO → C=[N+](C)[C-](O)/C=C/CO: 206 ± 3, 382 ± 9